Addition, calculated barrier and reaction energy (gas phase, electronic energies; relative to separate molecules; closed-shell steps only)

(barrier, reaction energy; kcal/mol)
C/N=C(\F)CN.S=CC1CN1 | C=N[C@@](F)(CN)SC[C@H]1CN1 | 26.1 ± 0.8 | -11.6 ± 0.8
Br.C=C(C)/C=C/C=O | C/C(=C/CC=O)CBr | 27.6 ± 0.6 | -12.3 ± 0.6
Br.N#CCN | N=C(Br)CN | 28.1 ± 0.4 | -7.6 ± 0.4
C1=CCC=C1.N#C/C=C\C=O | N#CCC(C=O)C1C=CC=C1 | 32.2 ± 0.8 | -23.8 ± 0.8
O=C/C=C\[N+](=O)[O-].P | O=C/C=C\N(O)OP | 32.7 ± 2.1 | -12.9 ± 0.6
CP(C)/C=C/C=O.NO | CP(C)/C=C/C(O)ON | 37.6 ± 0.6 | -9.9 ± 0.6
B.NCc1ccc(Cl)cc1 | BC1C=C(CN)CC=C1Cl | 37.7 ± 0.8 | -2.2 ± 0.7
CC1CC1=O.S=C1CCC1S | CC1=C(O[C@@]2(S)CC[C@@H]2S)C1 | 37.9 ± 0.8 | +4.4 ± 0.8
C=CC=O.[SiH4] | C=CCO[SiH3] | 37.9 ± 0.4 | -37.8 ± 0.3
C1=CCC=C1.N#C/C=C\C=O | N#C/C=C\C(=O)C1C=CCC1 | 37.9 ± 0.8 | -24.0 ± 0.8
CS.NC/C=C/C=O | CSC(CN)CC=O | 39.8 ± 0.6 | -20.1 ± 0.6
Br.NCc1ccc(C(F)(F)F)cc1 | NCC1=CC=C(C(F)(F)F)CC1Br | 41.7 ± 1.0 | +8.4 ± 0.9
O=C/C=C/c1ccc(C(F)(F)F)cc1.P | O=CCC(P)c1ccc(C(F)(F)F)cc1 | 42.0 ± 1.1 | -18.4 ± 1.1
C#[N+][O-].O=C/C=C/C1CO1 | C=[N+]([O-])[C@@H](C=C=O)[C@H]1CO1 | 44.1 ± 0.7 | -17.5 ± 0.7
C#C/C=C/C=O.[SiH4] | O=CCC=C=C[SiH3] | 45.4 ± 0.5 | -30.1 ± 0.5
CS.O=C/C=C\Br | CSC(C=O)CBr | 46.7 ± 2.1 | -24.7 ± 0.5
C=CC=O.CNC | CC(C=O)N(C)C | 47.3 ± 0.5 | -18.9 ± 0.5
CN(C)C.CO/C=C/C=O | COC(/C=C\O)CN(C)C | 50.8 ± 0.7 | -6.7 ± 0.7
O=C/C=C/c1ccc(F)cc1.c1ccoc1 | O=CC(/C=C1/C=CC(F)=CC1)c1ccco1 | 53.2 ± 1.1 | +9.8 ± 1.1
BO.CN(C)CN | CN(C)C(N)[BH2-][OH2+] | 57.6 ± 0.5 | +25.1 ± 0.5
C=CC=O.c1ccncc1 | O=C=CCC1CC=CC=N1 | 57.8 ± 0.7 | +8.2 ± 0.7
CC#C/C=C\C=O.O=CO | CC(=C=CCC=O)C(=O)O | 58.8 ± 0.4 | -24.2 ± 0.4
CN(C)/C=C/C=O.c1ccoc1 | CN(C)/C=C(/C=O)C1C=CCO1 | 60.4 ± 0.8 | 0.0 ± 0.8
C=CC=C.NCc1ccccc1 | C/C=C/Cc1cccc(CN)c1 | 74.8 ± 0.9 | -23.8 ± 0.8
CC(C)CN.O=CO | CC(C)(CN)C(O)O | 81.2 ± 0.6 | -7.1 ± 0.6